Loss of hydrogen fluoride, calculated barrier and reaction energy (gas phase, electronic energies; products apart; closed-shell steps only; machine-learned potential, ±2 kJ/mol)

(barrier, reaction energy; kJ/mol)
C=C[C@@](CC)(C1CC1)[C@H](O)F | C=CC(C=O)(CC)C1CC1.F | 191 | 42
N#CC1(F)CCCC1 | F.N#CC1=CCCC1 | 270 | 32
C=CCC(F)CCN | C=CC/C=C/CN.F | 251 | 65
CCOCC[C@@](C)(N)[C@H](C)F | C=CC(C)(N)CCOCC.F | 259 | 68
N[C@@H]1OC[C@@H](F)[C@H](S)[SiH2]1 | F.NC1OCC=C(S)[SiH2]1 | 250 | 48
N#CC1(F)CCCC1 | F.N#C[C@@]12CC[C@@H]1C2 | 404 | 155
C=CCC(F)CCN | C=CC/C=C\CN.F | 268 | 72
C=C[C@@H](C=S)[C@@H](C)F | C=CC(C=C)C=S.F | 260 | 73
FCC1=CCCC=C1 | C=C1C=CCC=C1.F | 308 | 15
CC(C)=C(C)C(N)CF | CC(C)=C(C)CC=N.F | 265 | 27